Calculated reactions, lowest barriers found (gas phase, no zero-point energy; reactants and products apart; closed-shell steps only; machine-learned potential)

reactant: CSC1COC1.O=C1CPC1=O
product: CSC1COPCC(=O)C(=O)C1
barrier: 258 ± 9 kJ/mol
reaction energy: -256 ± 4 kJ/mol

reactant: ClCC(Cl)Cl
product: Cl.Cl/C=C\Cl
barrier: 265 ± 1 kJ/mol
reaction energy: +71 ± 1 kJ/mol

reactant: ClCC(Cl)Cl
product: Cl.Cl/C=C/Cl
barrier: 269 ± 2 kJ/mol
reaction energy: +74 ± 1 kJ/mol

reactant: ClCC(Cl)Cl
product: C=C(Cl)Cl.Cl
barrier: 296 ± 1 kJ/mol
reaction energy: +76 ± 1 kJ/mol

reactant: ClCC(Cl)Cl
product: CC(Cl)(Cl)Cl
barrier: 349 ± 2 kJ/mol
reaction energy: +8 ± 2 kJ/mol

reactant: ClCC(Cl)Cl
product: ClC=C(Cl)Cl.[H][H]
barrier: 504 ± 2 kJ/mol
reaction energy: +165 ± 1 kJ/mol

reactant: O=C1CCC(F)=CO1
product: O=CC1(F)CCC1=O
barrier: 231 ± 2 kJ/mol
reaction energy: +81 ± 2 kJ/mol

reactant: O=C1CCC(F)=CO1
product: C=C(F)C=O.C=C=O
barrier: 290 ± 2 kJ/mol
reaction energy: +171 ± 2 kJ/mol

reactant: O=C1CCC(F)=CO1
product: O=C=CCC(F)C=O
barrier: 299 ± 2 kJ/mol
reaction energy: +84 ± 2 kJ/mol

reactant: O=C1CCC(F)=CO1
product: O=CC/C=C(/F)C=O
barrier: 336 ± 2 kJ/mol
reaction energy: +85 ± 2 kJ/mol

reactant: CS/C(C#N)=C(\C)OCl
product: CSC(Cl)(C#N)C(C)=O
barrier: 44 ± 9 kJ/mol
reaction energy: -186 ± 3 kJ/mol

reactant: CS/C(C#N)=C(\C)OCl
product: CSC(=C=NCl)C(C)=O
barrier: 44 ± 9 kJ/mol
reaction energy: -24 ± 3 kJ/mol